Computed reactions and their energies (electronic energies, gas phase; products apart; ±3 kJ/mol)

Reactions of C[C@@]1(N=O)CC=C[C@]1(N)F

| product | reaction energy (kJ/mol) |
|---|---|
| CC1(N=O)CC=CC1=N.F | 38 |
| CC1=NOC(/C=C(\N)F)C1 | -54 |
| C/C(C/C=C\C(=N)F)=N\O | -36 |
| C[C@]12C=C[C@H](N1O)[C@]2(N)F | 100 |
| CC1(N=O)C=CC=C1F.N | 100 |